Computed reactions, easiest found (gas phase, no zero-point energy; reactants and products apart)

{"reactant": "CC(N)(OCN)N1CP1", "reactions_kcal_mol": [{"product": "CC(=N)N1CP1.NCO", "barrier": 42, "reaction_energy": 11, "error": 1}, {"product": "C=[PH]1[N-]C(C)(N)OC[NH2+]1", "barrier": 54, "reaction_energy": 13, "error": 2, "type": "[2,7] sigmatropic shift"}, {"product": "C=N.CC(N)(O)N1CP1", "barrier": 61, "reaction_energy": 16, "error": 1}]}

* * *

{"reactant": "CO/C(C)=C(\\C)C(C)F", "reactions_kcal_mol": [{"product": "C=C(OC)/C(C)=C/C.F", "barrier": 43, "reaction_energy": 9, "error": 1, "type": "loss of hydrogen fluoride"}, {"product": "C=C/C(C)=C(\\C)OC.F", "barrier": 51, "reaction_energy": 12, "error": 1, "type": "loss of hydrogen fluoride"}, {"product": "C=C=C(C)C(C)F.CO", "barrier": 76, "reaction_energy": 30, "error": 1, "type": "loss of methanol"}, {"product": "C.C=C(OC)/C(C)=C/F", "barrier": 80, "reaction_energy": 17, "error": 1, "type": "loss of methane"}, {"product": "C=[O+][C-](C)[C@@H](C)[C@H](C)F", "barrier": 83, "reaction_energy": 44, "error": 2, "type": "[1,4] hydrogen shift"}]}

* * *

{"reactant": "CP1CBNS1.NO[C@@H]1O[C@@H]1F", "reactions_kcal_mol": [{"product": "CP1C[BH-]2OC(ON)C(F)[NH+]2S1", "barrier": 32, "reaction_energy": -43, "error": 1}, {"product": "CP1CB(OC(CF)ON)NS1", "barrier": 46, "reaction_energy": -65, "error": 1}]}

* * *

{"reactant": "CC1(C)[C@@H]2C(=N)[C@@]21[SiH3]", "reactions_kcal_mol": [{"product": "CC(C)=CC([SiH3])=C=N", "barrier": 35, "reaction_energy": -23, "error": 1}, {"product": "CC(C)=C([SiH3])C=C=N", "barrier": 44, "reaction_energy": -17, "error": 1}, {"product": "C=C(C)C1C(N)=C1[SiH3]", "barrier": 58, "reaction_energy": 1, "error": 1}, {"product": "CC1(C)CC1([SiH3])C#N", "barrier": 67, "reaction_energy": -38, "error": 1}, {"product": "CC1(C)[C@@H]([SiH3])[C@@H]1C#N", "barrier": 67, "reaction_energy": -37, "error": 1}]}